Computed reactions and their energies (gas phase, electronic energies; products apart; closed-shell steps only; from a machine-learned potential, ±0.6 kcal/mol)

C[C@H]1CO[C@@](C)(C=N)C1

| product | reaction energy (kcal/mol) | kind |
|---|---|---|
| C=C(C=N)CC(C)CO | +11.4 |  |
| C=N.CC1=CC(C)CO1 | +25.4 |  |
| C=C(C)CC(C)(O)C=N | +6.0 |  |
| C=C1CC(C)CO1.C=N | +27.1 |  |